Loss of methylamine, calculated reaction energy (gas phase, electronic energies; products apart; closed-shell steps only; ±0.7 kcal/mol)

(reaction energy; kcal/mol)
CC[C@H](Cl)[C@](Cl)(NC)C(C)C → CCC(Cl)C(Cl)=C(C)C.CN: 16.7
CCC(CC=O)OCN → CCC(=O)CC=O.CN: 5.9
CNSC#CCCl → CN.S=C=C=CCl: 11.5
CN[C@H](O)[C@@H](N=O)C(C)C → CC(C)/C(C=O)=N/O.CN: -2.3
C/C(=C/O)C(C)CN → C/C=C(/C)C=O.CN: 12.8
CN[C@H](O)[C@@H](N=O)C(C)C → CC(C)C(C=O)N=O.CN: 16.2